Lowest calculated barriers found (gas phase, electronic energies; reactants and products apart; closed-shell steps only; machine-learned potential, ±0.8 kcal/mol)

From CON1CC=C(O)C1

| product | reaction energy (kcal/mol) | barrier (kcal/mol) | kind |
|---|---|---|---|
| CO.OC1=CCN=C1 | -26.4 | 53.5 | loss of methanol |
| CO.OC1=CC=NC1 | -27.8 | 54.0 | loss of methanol |
| C[N+]1([O-])CC=C(O)C1 | 8.1 | 72.7 | [1,2] shift of a group |
| CON(C)CC=C=O | 7.7 | 85.2 |  |


From C=C=C(F)Cl.CCC1(P)CC1

| product | reaction energy (kcal/mol) | barrier (kcal/mol) | kind |
|---|---|---|---|
| CCC1(PC/C=C(/F)Cl)CC1 | -45.2 | 63.9 | addition |
| F/C(Cl)=C/CCCC1(P)CC1 | -41.7 | 84.9 | addition |


From C/C(Cl)=C/SS.FC1=[O+]C[BH-]1Cl

| product | reaction energy (kcal/mol) | barrier (kcal/mol) | kind |
|---|---|---|---|
| C/C(Cl)=C/[S+](S)[B-]1(Cl)COC1F | -21.7 | 11.7 | addition |
| C/C(Cl)=C/[S+](S)[BH-](Cl)CC(=O)F | -58.1 | 18.5 |  |


From C=C(C)CS.C[C@]12C=C[C@H]1N2

| product | reaction energy (kcal/mol) | barrier (kcal/mol) | kind |
|---|---|---|---|
| C=C(C)CS[C@H]1C[C@]2(C)N[C@H]12 | -41.5 | 36.7 | addition |
| CC(C)(CS)[C@@H]1C=C2N[C@]21C | 27.0 | 76.5 | addition |